Calculated reactions, lowest barriers found (electronic energies, gas phase; reactants and products apart; ±4 kJ/mol)

product, barrier, reaction energy (kJ/mol)

C#[N+][O-].COC(=O)/C=C/CN
COC(=O)[C@@H]1C=NO[C@H]1CN	49	-191  ([3+2] cycloaddition)
COC(=O)/C=C/CN/C=N\O	79	-139  (addition)


C#[N+][O-].COC(=O)/C=C/C(F)F
COC(=O)[C@@H]1ON=C[C@H]1C(F)F	38	-177  ([3+2] cycloaddition)
COC(=O)[C@@H]1C=NO[C@H]1C(F)F	42	-187  ([3+2] cycloaddition)
COC1=CC(C(F)F)ON=CO1	144	-6  ([4+3] cycloaddition)
CO/C=N\OC(=O)/C=C/C(F)F	166	-85
CO/C(O)=C/C=C(F)F.[C-]#[N+]O	197	163
C#N.C[O+]([O-])C(=O)/C=C/C(F)F	287	243  (substitution at oxygen)
CO/N=C\OC(=O)/C=C/C(F)F	316	-99


C#[N+][O-].COC(=O)/C=C/CCl
COC(=O)[C@@H]1C=NO[C@H]1CCl	44	-187  ([3+2] cycloaddition)
CO/C(O)=C/C(C#[N+][O-])CCl	126	-7  (addition)
COC1=CC(CCl)ON=CO1	142	-12  ([4+3] cycloaddition)
CO/C=N\OC(=O)/C=C/CCl	163	-87


C#[N+][O-].COC(=O)/C=C/O
COC(=O)[C@@H]1C=NO[C@H]1O	53	-186  ([3+2] cycloaddition)
COC(=O)/C=C/O/C=N\O	131	-96  (addition)
COC1=CC(O)ON=CO1	140	-15  ([4+3] cycloaddition)
CO/C=N\OC(=O)/C=C/O	165	-87


COC(=O)/C=C/SC.c1ccoc1
COC1=C[C@@H](SC)[C@H]2OC=C[C@H]2O1	138	49  ([4+2] cycloaddition)
COC1=C[C@@H](SC)[C@H]2C=CO[C@H]2O1	168	36  ([4+2] cycloaddition)
CO/C(O)=C/C(SC)c1ccco1	183	5  (addition)
CO/C(O)=C/C(SC)c1ccoc1	208	14  (addition)
CO/C(=C/CSC)Oc1ccoc1	337	86  (addition)


COC(=O)/C=C/c1cccs1.c1ccoc1
COC(=O)[C@@H]1[C@@H](c2cccs2)[C@@H]2C=C[C@H]1O2	86	-37  ([4+2] cycloaddition)
COC(=O)[C@@H]1[C@@H](c2cccs2)[C@H]2C=C[C@@H]1O2	87	-34  ([4+2] cycloaddition)